Hydrogen shift, calculated (electronic energies, gas phase; closed-shell steps only; ±0.6 kcal/mol)

(barrier, reaction energy; kcal/mol)
- CC[C@H](ON)O[C@H]1CN(C)N1 → CCC(ON)O[C-]1C[NH+](C)N1: 86.3, 66.5
- CC1NC(=O)C(N)=C1O → C[C@H]1N=C([O-])C(=[NH2+])[C@H]1O: 87.4, 38.2
- O=C=C=C(P)C1CNC1=S → O=C=C=C(P)C1=C([S-])[NH2+]C1: 75.5, 17.6
- C=C1NCPS1 → C=C1[NH2+]C[P-]S1: 47.4, 39.6
- CC1CN(C)C(=O)CO1 → CC1C[NH+](C)C([O-])=CO1: 84.4, 46.6
- CC1=C(Cl)O[SiH2]C1C → C[C@H]1C(Cl)=[O+][SiH-][C@H]1C: 57.0, 41.2